Isomers, calculated energies in kcal/mol (gas phase, electronic energies; best shapes found)

N=CN/N=C(F)\C=N\S  0.0
N=C/C(F)=N\N/C=N/S  4.6 ± 0.7
FC1=NN[C@@H]2N[C@H]1N2S  14.6 ± 0.7
N/N=C(/F)C1N=CN1S  21.9 ± 0.7
FC1=CNC(N=[SH+])N[N-]1  28.6 ± 2.1

NOC1=NCCC1[SiH3]  0.0
NOC1=C([SiH3])CCN1  9.3 ± 0.6
N[OH+]C1=C([SiH3])CC[N-]1  72.1 ± 0.6

C=C1CNNS1  0.0
CC(=S)CN=N  1.0 ± 0.5
C=C(C)SN=N  5.5 ± 0.4

OC1(Cl)CC=NC1  0.0
O[C@@H]1CN=C[C@@H]1Cl  4.4 ± 0.5
C=CNCC(=O)Cl  4.8 ± 0.5
C/N=C\CC(=O)Cl  6.3 ± 0.5